Easiest calculated reactions found for C=O, by partner (gas phase, electronic energies; reactants and products apart; closed-shell steps only; machine-learned potential)

- methyl azide → CN1CON=N1 (barrier 80 ± 2 kJ/mol, reaction energy -5 ± 2 kJ/mol)
- performic acid → O=COOCO (barrier 105 ± 1 kJ/mol, reaction energy -74 ± 1 kJ/mol)
- water → OCO (barrier 149 ± 1 kJ/mol, reaction energy -58 ± 1 kJ/mol)
- boron trifluoride → FBF.O=CF (barrier 232 ± 2 kJ/mol, reaction energy +129 ± 2 kJ/mol)
- phosphaethene → CP.[C-]#[O+] (barrier 104 ± 1 kJ/mol, reaction energy -137 ± 1 kJ/mol)
- furan → C1=C[C@@H]2CO[C@H]1O2 (barrier 93 ± 1 kJ/mol, reaction energy -5 ± 1 kJ/mol)